Easiest reactions found, calculated (gas phase, electronic energies; closed-shell steps only)

product, reaction energy, barrier (kJ/mol)

Reactions of C=CC(=C=O)C(=C)C(C)CC
C=C=C(C=O)C(=C)C(C)CC	39 ± 2	263 ± 2
C=C(C(C)CC)C1(C=O)C=C1	135 ± 2	300 ± 9